[R]C1CC1=O ([1,3] shift of a group): computed barriers against R (electronic energies, gas phase; lowest routes found)

R = fluoro: O=C1CC1F → F/C=C1/CO1

| R | barrier (kcal/mol) | reaction energy (kcal/mol) |
|---|---|---|
| fluoro | 38.8 ± 2.1 | 9.5 ± 0.4 |
| bromo | 39.1 ± 2.1 | 9.5 ± 0.3 |
| dihydroxyboryl | 40.9 ± 2.1 | 9.5 ± 0.5 |
| fluoromethyl | 42.1 ± 2.1 | 10.2 ± 0.4 |
| formyl | 42.1 ± 2.0 | 7.6 ± 0.3 |
| difluoromethyl | 44.8 ± 2.1 | 11.5 ± 0.5 |